Lowest calculated barriers found (electronic energies, gas phase; products apart, ions in contact; closed-shell steps only)

From CC#CCC(N=O)c1cccs1

| product | barrier (kcal/mol) | reaction energy (kcal/mol) |
|---|---|---|
| CC#CC/C(=N\O)c1cccs1 | 63.2 ± 0.9 | -19.4 ± 0.8 |
| C/C=C1\CC1(N=O)c1cccs1 | 71.2 ± 0.9 | 3.2 ± 0.8 |
| C/C=C1\CC(c2cccs2)=NO1 | 71.8 ± 0.9 | -45.3 ± 0.9 |
| CC#C/C=C/N=O.c1ccsc1 | 79.2 ± 2.2 | 19.5 ± 0.8 |
| CC1=C=C[C@H](N=O)[C@H]2SC=C[C@H]12 | 81.6 ± 0.8 | 30.7 ± 0.9 |

---

From CP(C)CCN=O

| product | barrier (kcal/mol) | reaction energy (kcal/mol) |
|---|---|---|
| CP1CC[NH+]([O-])C1 | 38.3 ± 2.1 | 2.5 ± 0.5 |
| CP(C)C/C=N/O | 60.2 ± 0.5 | -16.6 ± 0.5 |

---

From C#CCCC(N=O)S(C)=O

| product | barrier (kcal/mol) | reaction energy (kcal/mol) |
|---|---|---|
| C#CCC/C=N\[O-].C[S+]=O | 30.6 ± 2.1 | 16.4 ± 2.1 |
| C#CCC/C(=N/[O-])[S+](C)O | 39.4 ± 0.7 | 6.8 ± 0.7 |
| C#CCCC(N=O)[S+]([CH2-])O | 52.0 ± 0.7 | 28.7 ± 0.7 |
| C[S+]1/C(=C\[O-])CCC1N=O | 57.4 ± 2.1 | -16.0 ± 0.7 |
| C#CCC/C(=N/O)S(C)=O | 59.3 ± 0.7 | -17.7 ± 0.7 |

---

From CC(N=O)[Si](C)(C)C

| product | barrier (kcal/mol) | reaction energy (kcal/mol) |
|---|---|---|
| C/C=N/O[Si](C)(C)C | 26.0 ± 0.6 | -38.2 ± 0.6 |
| C/C(=[NH+]\[O-])[Si](C)(C)C | 44.7 ± 0.6 | -7.7 ± 0.6 |
| C/C=N/O.C=[Si](C)C | 46.0 ± 0.6 | 38.8 ± 0.6 |
| C/C(=N/O)[Si](C)(C)C | 52.1 ± 0.6 | -14.8 ± 0.6 |

---

From NCCC(N=O)C(F)F

| product | barrier (kcal/mol) | reaction energy (kcal/mol) |
|---|---|---|
| [O-][NH+]1NCCC1C(F)F | 46.5 ± 2.1 | 13.5 ± 0.6 |
| NCC/C(=N/O)C(F)F | 63.6 ± 0.6 | -15.1 ± 0.6 |
| C=CC(N=O)C(F)F.N | 65.1 ± 0.7 | 16.4 ± 0.6 |
| F.NCC/C(=C\F)N=O | 66.2 ± 0.7 | 13.9 ± 0.6 |
| C=N.CC(N=O)C(F)F | 107.5 ± 0.6 | 20.5 ± 0.6 |

---

From CC(=O)OC(COC(F)(F)F)N=O

| product | barrier (kcal/mol) | reaction energy (kcal/mol) |
|---|---|---|
| CC1(O)ON=C(COC(F)(F)F)O1 | 35.5 ± 0.9 | -17.5 ± 0.9 |
| CC(=O)OC(CN=O)OC(F)(F)F | 62.8 ± 2.2 | -1.0 ± 0.9 |
| CC(=O)O/C(COC(F)(F)F)=N/O | 66.0 ± 0.9 | -13.4 ± 0.9 |
| C=C=O.O=NC(O)COC(F)(F)F | 68.3 ± 0.9 | 36.0 ± 0.9 |
| C=C(O)OC(COC(F)(F)F)N=O | 77.6 ± 0.9 | 28.8 ± 0.9 |

---

From CC(N=O)S(C)(=O)=O

| product | barrier (kcal/mol) | reaction energy (kcal/mol) |
|---|---|---|
| C/C=[N+](/[O-])S(C)(=O)=O | 41.3 ± 2.1 | 0.4 ± 0.6 |
| C=CS(C)(=O)=O.N=O | 49.1 ± 0.6 | 28.1 ± 2.1 |
| C/C(=N/O)S(C)(=O)=O | 52.6 ± 0.6 | -13.2 ± 0.6 |
| CC(N=O)=S(C)(=O)O | 56.3 ± 0.6 | 32.1 ± 0.6 |
| C=S(=O)(O)C(C)N=O | 63.8 ± 0.6 | 45.3 ± 0.6 |
| C/C=[N+](\C)[O-].O=S=O | 68.7 ± 2.1 | -4.2 ± 0.6 |

---

From CSC(CP(C)C)N=O

| product | barrier (kcal/mol) | reaction energy (kcal/mol) |
|---|---|---|
| C=S.CP(C)C/C=N\O | 36.1 ± 0.6 | 10.5 ± 0.7 |
| C[N+](=O)C([S-])CP(C)C | 53.4 ± 0.7 | 14.9 ± 0.6 |
| CS/C(CP(C)C)=N\O | 63.6 ± 0.6 | -16.7 ± 0.6 |